Lowest calculated barriers found (gas phase, no zero-point energy; reactants and products apart; closed-shell steps only; ±0.04 eV)

product, barrier, reaction energy (eV)

# CN.CP(C)C1=CC(=O)C=CC1=O
CNC1(O)C=CC(=O)C=C1P(C)C	1.29	-0.43  (addition)
CN[C@@H]1C(=O)C=CC(=O)[C@H]1P(C)C	1.45	-0.60  (addition)
C[NH2+]/C(=C\C([O-])=C/C=C=O)P(C)C	2.99	2.15

---

# C=CN(C)C.O=C1C=CC(=O)C(CCl)=C1
C[N+](C)=CCOc1ccc([O-])c(CCl)c1	0.82	0.72  (addition)

---

# CNC.O=C1C=CC(=O)C(O)=C1
CN(C)C1(O)C=CC(=O)C=C1O	1.06	-0.29  (addition)
CN(C)[C@@H]1C(=O)C=CC(=O)[C@H]1O	1.94	-0.18  (addition)

---

# COC(C)(Br)OCC(C)(C)Cl
CBr.CC(=O)OCC(C)(C)Cl	2.44	-0.41  (loss of bromomethane)
COC(CBr)OCC(C)(C)Cl	2.73	0.34
C=C(Br)OC.CC(C)(Cl)CO	3.20	1.18
C=C(Br)OCC(C)(C)Cl.CO	3.57	1.33  (loss of methanol)
COC(C)(Cl)OCC(C)(C)Br	3.76	0.01